Isomers, calculated energies in kcal/mol (gas phase, electronic energies; best shapes found; from a machine-learned potential, ±0.5 kcal/mol)

isomer,energy
C=C(Br)CC[SiH2]Br,0.0
BrC1(Br)CC[SiH2]C1,13.1
BrCC1(Br)C[SiH2]C1,27.3

isomer,energy
C/C=C/C=C(\C)CNC,0.0
C/C=C\C=C(\C)CNC,1.5
CNC[C@]1(C)C=C[C@H]1C,13.0

isomer,energy
O=C(CB(O)O)NO,0.0
C=C(NO)OB(O)O,4.2
O/N=C(/O)CB(O)O,9.4
ONC1(O)CB(O)O1,32.9

isomer,energy
CSCC(=O)NO,0.0
CN(O)C(=O)CS,3.5
CSC/C(O)=N\O,6.9
CS/C=C(/O)NO,20.0